Isomers, calculated energies in kcal/mol (gas phase, no zero-point energy; best shapes found)

C/C=C1\C[SiH2]C(C)C1 ≈ C/C=C1/C[SiH2]C(C)C1 < C=C1C[C@@H](C)[SiH2][C@@H]1C < C=C1C[C@@H]([SiH3])C[C@@H]1C < C=C1CCC(C)([SiH3])C1 < C=CC(=C)CC(C)[SiH3] < CC([SiH3])CC1=CCC1
0, 0, 2 ± 1, 8 ± 1, 9 ± 1, 22 ± 1, 31 ± 1

CC1=C(N)B(O)NCC1 < CC1CCNB([O-])C1=[NH2+] < C=NB(O)C(N)=C(C)C < CC1=C(N)[BH-](O)[NH+]=CC1 < CC1CC=[NH+][B-](O)=C1N < C/C(=C\N)CCN=BO
0, 25 ± 1, 30 ± 1, 36 ± 1, 43 ± 2, 43 ± 1

C#CC(/C=C/C)=C/C < C#CC(/C=C\C)=C\C < C#CC1=C[C@@H](C)[C@H]1C < C=C=C=CC(C)C=C < C#C[C@]12C[C@@H](C)[C@H]1C2
0, 2 ± 1, 10 ± 1, 15 ± 1, 17 ± 1

C/C=C1/NC=C(N)N(C)C1=O < C/C=C1\C(=O)N(C)C2(N)CN12 < C/C=C1/NC=C([NH-])[NH+](C)C1=O
0, 10 ± 1, 54 ± 1

C[C@@H]1CCC(F)=N[C@@]1(O)Cl < CCCC/C(F)=N\C(=O)Cl < C[C@@H]1CC=C(F)N[C@@]1(O)Cl
0, 7 ± 1, 9 ± 1

CC1=C(C(F)=S)C(=C=N)C1 < C=C(C)C(=C=C=N)C(F)=S < N=C=C1C[C@@H]2C[C@]12C(F)=S < CC1=C(C(F)=S)C2(C=N2)C1 < CC1=CC(C=N)=C1C(F)=S < CC1=C=C(F)SNC#CC1
0, 9 ± 1, 10 ± 1, 14 ± 1, 18 ± 2, 39 ± 1

C=C=CC(=O)/C=C/C < C#CCC(=O)/C=C/C < C#C/C=C(O)\C=C\C < CC1C=C=CC(O)=C1 < C[C@@H]1[C@H]2C=C=C[C@@]12O
0, 5 ± 1, 9 ± 1, 25 ± 1, 62 ± 2

CC1(F)C=CC(O)(O)O1 < C[C@@]1(F)C=C[C@H](O)OO1 < CC(F)(/C=C\C=O)OO < C[C@@]1(F)C[C@@H]2O[C@@H]2OO1
0, 69 ± 1, 78 ± 1, 84 ± 1

O=c1s[nH]c2c1CCS2 ≈ O=C1SN=C2SCCC12 < O=C=C1CCS/C1=N/S < O=CC1=C(N=S)SCC1 < OC1=C2CCSC12N=S
0, 0, 26 ± 1, 38 ± 2, 94 ± 2

C/N=C1\CC[C]N1O < C#CN(O)/C(C)=N/C < C=NC1(C)C(=C)N1O
0, 11 ± 1, 15 ± 1